Computed barriers and reaction energies (gas phase, no zero-point energy; reactants and products apart; closed-shell steps only)

C1=NCC[C@H]2C(=[O:1])[CH2:2][C@@:3]12[OH:4]>>C1=NCCC(C([OH:1])=[CH2:2])[C:3]1=[O:4]
broken C2–C3, O4–H5; formed O1–H5
barrier 35 ± 1 kcal/mol, ΔE = -4 ± 1 kcal/mol

O=C1[C@@H]2C[CH2:3]N=C[C@:2]2(O)[CH2:1]1>>O=C(C1C[CH:3]=NC=[C:2]1O)[CH3:1]
broken C1–C2, C3–H4; formed C1–H4
barrier 50 ± 2 kcal/mol, ΔE = -8 ± 1 kcal/mol

O=C1[C@@H]2CCN=C[C@:2]2([OH:3])[CH2:1]1>>O=C1C2CCN=C[C:2]2=[CH:1]1.[OH2:3]
broken C1–H4, C2–O3; formed O3–H4
barrier 65 ± 1 kcal/mol, ΔE = 19 ± 1 kcal/mol

O[C@]12C=NCC[C@H]1C(=[O:1])[CH2:2]2>>O[C@]12C=NCC[C@H]1C([OH:1])=[CH:2]2
broken C2–H3; formed O1–H3
barrier 80 ± 1 kcal/mol, ΔE = 13 ± 1 kcal/mol

O=C1C[C@:1]2([OH:2])C=NCC[C@H:3]12>>O=C1C[C:1](=[O:2])/C=N\CC[CH2:3]1
broken C1–C3, O2–H4; formed C3–H4
barrier 83 ± 1 kcal/mol, ΔE = -4 ± 1 kcal/mol

O=C1C[C@@:1]2([OH:2])[C@@H]1CCN=[CH:3]2>>O=C1C[C:1](=[O:2])C1CC[N+]#[C-:3].[H:4][H:5]
broken C1–C3, O2–H4, C3–H5; formed H4–H5
barrier 83 ± 1 kcal/mol, ΔE = 43 ± 1 kcal/mol

* * *

C[C@H:1]1C(=[S:2])[C@H]1Cl>>C[C:1]1=C([SH:2])C1Cl
broken C1–H3; formed S2–H3
barrier 58 ± 1 kcal/mol, ΔE = 4 ± 1 kcal/mol

C[C@H]1C(=[S:1])[C@H:2]1[Cl:3]>>CC1C([S:1][Cl:3])=[CH:2]1
broken C2–Cl3; formed S1–Cl3
barrier 65 ± 2 kcal/mol, ΔE = 16 ± 1 kcal/mol

C[C@H:1]1[C:2](=S)[C@H:3]1Cl>>C/[CH:1]=[C:3](\Cl)[CH:2]=S
broken C1–C2, C3–H4; formed C2–H4
barrier 65 ± 2 kcal/mol, ΔE = -22 ± 1 kcal/mol

C[C@H:1]1[C:2](=S)[C@H:3]1Cl>>C/[C:1]([CH:2]=S)=[CH:3]\Cl
broken C1–H4, C2–C3; formed C2–H4
barrier 66 ± 2 kcal/mol, ΔE = -24 ± 1 kcal/mol

* * *

C/C([NH:1]O)=[C:2](\P)C[NH2:3]>>C/C(=[N:1]\O)[CH:2](P)C[NH2:3]
broken N1–H4, N3–H5; formed C2–H5, N3–H4
barrier 39 ± 1 kcal/mol, ΔE = -14 ± 1 kcal/mol

C/C(=C(\P)[CH2:3]N)[NH:1][OH:2]>>CC(/C(P)=[CH:3]/N)=[NH:1].[OH2:2]
broken N1–O2, C3–H4; formed O2–H4
barrier 41 ± 2 kcal/mol, ΔE = -35 ± 1 kcal/mol

* * *

O/C(=C(\Br)C1=[N:3][NH:4]1)[CH:2]=[CH2:1]>>OC1=C(Br)C(=[NH:4])[N:3]2[CH2:1][CH:2]12
broken N3–N4; formed C1–N3, C2–N3
barrier 24 ± 2 kcal/mol, ΔE = -44 ± 1 kcal/mol

* * *

CCS[C:1]1=N[CH2:2]1.OCC(Cl)S[OH:3]>>CCS/[C:1](=N/[CH3:2])[O:3]SC(Cl)CO
broken C1–C2, O3–H4; formed C1–O3, C2–H4
barrier 54 ± 1 kcal/mol, ΔE = -30 ± 1 kcal/mol

CC[S:1][C:2]1=NC1.OSC(Cl)C[OH:3]>>CC[SH:1].OSC(Cl)C[O:3][C:2]1=NC1
broken S1–C2, O3–H4; formed S1–H4, C2–O3
barrier 63 ± 1 kcal/mol, ΔE = 5 ± 1 kcal/mol

* * *

COC(=[CH2:1])[C:2](F)(F)[Br:3]>>COC([CH2:1][Br:3])=[C:2](F)F
broken C2–Br3; formed C1–Br3
barrier 54 ± 2 kcal/mol, ΔE = 8 ± 1 kcal/mol

CO[C:2](=[CH2:1])[C:3](F)(F)[Br:4]>>CO[C:2]1([Br:4])[CH2:1][C:3]1(F)F
broken C3–Br4; formed C1–C3, C2–Br4
barrier 63 ± 1 kcal/mol, ΔE = 16 ± 1 kcal/mol

FC(F)(Br)C(=[CH2:1])[O:2][CH3:3]>>FC(F)(Br)C([CH2:1][CH3:3])=[O:2]
broken O2–C3; formed C1–C3
barrier 77 ± 1 kcal/mol, ΔE = -19 ± 1 kcal/mol

CO[C:2](=[CH2:1])[C:3](F)(Br)[F:4]>>CO[C@@:2]1([F:4])[CH2:1][C@@:3]1(F)Br
broken C3–F4; formed C1–C3, C2–F4
barrier 79 ± 2 kcal/mol, ΔE = 19 ± 1 kcal/mol

C[O:3][C:2](C(F)(F)Br)=[CH2:1]>>C[OH:3].FC(F)(Br)[C:2]#[CH:1]
broken C1–H4, C2–O3; formed O3–H4
barrier 82 ± 1 kcal/mol, ΔE = 40 ± 1 kcal/mol

* * *

CO[C:1]1=NN=C(C)[CH:2]1F>>CO[CH:1]1N=NC(C)=[C:2]1F
broken C2–H3; formed C1–H3
barrier 43 ± 1 kcal/mol, ΔE = 15 ± 1 kcal/mol

COC1=NN=[C:1](C)[CH:2]1[F:3]>>COC1=[CH:2][C:1](C)([F:3])N=N1
broken C2–F3; formed C1–F3
barrier 63 ± 1 kcal/mol, ΔE = 6 ± 1 kcal/mol

C[C:3]1=NN=C([O:2][CH3:1])C1F>>C[C:3]1([CH3:1])N=NC(=[O:2])C1F
broken C1–O2; formed C1–C3
barrier 71 ± 2 kcal/mol, ΔE = -10 ± 1 kcal/mol

COC1=N[N:1]=C([CH3:2])C1F>>COC1=N[NH:1]C(=[CH2:2])C1F
broken C2–H3; formed N1–H3
barrier 72 ± 1 kcal/mol, ΔE = 4 ± 1 kcal/mol

* * *

C[C@](O)(CN)[C@@H:2]([O:1]C)[OH:3]>>CC(O)(CN)[CH:2]=[O:3].C[OH:1]
broken O1–C2, O3–H4; formed O1–H4
barrier 52 ± 1 kcal/mol, ΔE = 17 ± 1 kcal/mol

CO[C@@H:1]([OH:2])[C@@:3](C)(O)CN>>CO[CH:1]=[O:2].C[CH:3](O)CN
broken C1–C3, O2–H4; formed C3–H4
barrier 96 ± 1 kcal/mol, ΔE = 7 ± 1 kcal/mol

* * *

C/N=C1/C[C@@H:1]([CH3:2])[O:3][Si@H]1C>>C/N=C(/C[CH:1]=[CH2:2])[SiH](C)[OH:3]
broken C1–O3, C2–H4; formed O3–H4
barrier 63 ± 1 kcal/mol, ΔE = 9 ± 1 kcal/mol

C[C@@H]1O[Si@H](C)/C(=[N:1]\C)[CH2:2]1>>C[C@@H]1O[Si@H](C)C([NH:1]C)=[CH:2]1
broken C2–H3; formed N1–H3
barrier 67 ± 1 kcal/mol, ΔE = -2 ± 1 kcal/mol

C[Si@@H]1O[C@H:3]([CH3:4])[CH2:2]/C1=[N:1]/C>>C[SiH](O[CH:3]=[CH2:4])C([NH:1]C)=[CH2:2]
broken C2–C3, C4–H5; formed N1–H5
barrier 67 ± 1 kcal/mol, ΔE = 16 ± 1 kcal/mol

C/N=C1\[Si@@H](C)[O:3][C@@H:2](C)[CH2:1]1>>C/N=C([SiH](C)[OH:3])/[CH:1]=[CH:2]/C
broken C1–H4, C2–O3; formed O3–H4
barrier 76 ± 1 kcal/mol, ΔE = 7 ± 1 kcal/mol

C/N=C1/C[C@H:1](C)[O:2][Si@@H:3]1C>>C/N=C(/C[C:1](C)=[O:2])[SiH2:3]C
broken C1–H4, O2–Si3; formed Si3–H4
barrier 78 ± 1 kcal/mol, ΔE = 32 ± 1 kcal/mol

C[C@H]1C/C(=[N:1]/C)[Si@@H:2](C)O1>>CC1CC([NH:1]C)=[Si:2](C)O1
broken Si2–H3; formed N1–H3
barrier 101 ± 2 kcal/mol, ΔE = 30 ± 1 kcal/mol

* * *

CN[CH:1]1[CH2:2]C[B:3]1S>>C/[NH+]=[CH:1]/[B-:3]1(S)C[CH2:2]1
broken C1–C2; formed C2–B3
barrier 10 ± 1 kcal/mol, ΔE = 3 ± 1 kcal/mol

CN[CH:1]1CC[B:2]1[SH:3]>>CN[CH2:1]CC[B:2]=[S:3]
broken C1–B2, S3–H4; formed C1–H4
barrier 44 ± 1 kcal/mol, ΔE = -18 ± 1 kcal/mol

CNC1C[CH2:1][B:2]1[SH:3]>>CNC(C[CH3:1])[B:2]=[S:3]
broken C1–B2, S3–H4; formed C1–H4
barrier 45 ± 1 kcal/mol, ΔE = -16 ± 1 kcal/mol

C[NH:1][CH:2]1B(S)C[CH2:3]1>>C[NH2:1].SB1C[CH:3]=[CH:2]1
broken N1–C2, C3–H4; formed N1–H4
barrier 58 ± 1 kcal/mol, ΔE = 17 ± 1 kcal/mol

* * *

CO[C@@:1]1(C)[CH2:2][C@H:3]1Cl>>CO/[C:1](C)=[C:3](\Cl)[CH3:2]
broken C1–C2, C3–H4; formed C2–H4
barrier 71 ± 1 kcal/mol, ΔE = -10 ± 1 kcal/mol

C[O:1][C@:2]1(C)[C@H](Cl)[CH2:3]1>>C[C:2]1=[CH:3]C1Cl.C[OH:1]
broken O1–C2, C3–H4; formed O1–H4
barrier 75 ± 1 kcal/mol, ΔE = 33 ± 1 kcal/mol

C[O:1][C@@:2]1([CH3:3])C[C@H]1Cl>>C[OH:1].ClC1C[C:2]1=[CH2:3]
broken O1–C2, C3–H4; formed O1–H4
barrier 78 ± 1 kcal/mol, ΔE = 29 ± 1 kcal/mol

CO[C@@]1(C)[CH2:1][C@H:2]1[Cl:3]>>COC1(C)[CH:1]=[CH:2]1.[ClH:3]
broken C1–H4, C2–Cl3; formed Cl3–H4
barrier 79 ± 1 kcal/mol, ΔE = 38 ± 1 kcal/mol

* * *

CC[C:1](Br)([Br:2])[CH2:3]OC>>CC/[C:1](Br)=[CH:3]/OC.[BrH:2]
broken C1–Br2, C3–H4; formed Br2–H4
barrier 52 ± 1 kcal/mol, ΔE = 17 ± 1 kcal/mol

COC[C:2](Br)([CH2:1]C)[Br:3]>>COC/[C:2](Br)=[CH:1]\C.[BrH:3]
broken C1–H4, C2–Br3; formed Br3–H4
barrier 53 ± 1 kcal/mol, ΔE = 20 ± 1 kcal/mol

CC[C:1](Br)([Br:2])[CH2:3][O:4]C>>CC[C:1](Br)([CH2:3][Br:2])[O:4]C
broken C1–Br2, C3–O4; formed C1–O4, Br2–C3
barrier 58 ± 1 kcal/mol, ΔE = -8 ± 1 kcal/mol

CC[C:1](COC)([Br:2])[Br:3]>>CC[C-:1](COC)[Br+:3][Br:2]
broken C1–Br2; formed Br2–Br3
barrier 67 ± 2 kcal/mol, ΔE = 49 ± 1 kcal/mol

CCC(Br)(Br)[CH2:1][O:2][CH3:3]>>CCC(Br)(Br)[CH:1]=[O:2].[CH4:3]
broken C1–H4, O2–C3; formed C3–H4
barrier 88 ± 2 kcal/mol, ΔE = 1 ± 1 kcal/mol

BrC(Br)(C[CH3:1])C[O:2][CH3:3]>>BrC(Br)(C[CH2:1][CH3:3])C[OH:2]
broken C1–H4, O2–C3; formed C1–C3, O2–H4
barrier 109 ± 2 kcal/mol, ΔE = -12 ± 1 kcal/mol